Isomers, calculated energies in eV (gas phase, electronic energies; best shapes found; ±0.02 eV)

N[C@@H]1CC=C[C@@H]1Br  0.00
C[C@@H]1[C@H](Br)[C@@H]1C=N  0.97
N[C@@H]1C[C@@H]2[C@H](Br)[C@@H]21  1.35

C[C@@H]1CC(=O)C=C[C@@H]1Br  0.00
CC1C=C(Br)CC(=O)C1  0.16
CC1(C)C=C(Br)CC1=O  0.22
CC1C=C(O)CC(Br)=C1  0.50
CC(C)/C=C(/Br)C=C=O  1.18
C/C(Br)=C\C(C)C=C=O  1.28
C[C@@H]1C[C@@]2(Br)CC(=O)[C@@H]12  1.33
C=C/C=C(/Br)CC(=C)O  1.46
C=C1CC(Br)(/C=C\C)O1  1.86

CCC#CC=C=N  0.00
C1#CCCNC=C1  0.25
N=CC=C=C1CC1  0.45
NC=C=C=C1CC1  0.95
N/C=C\C1=C2CC12  1.27

CC1NSCCC1=O  0.00
CC(N)/C(O)=C/C=S  0.15
CC(N)C(=O)CC=S  0.38
C/C(N)=C(\O)CC=S  0.73
C[C@@H](N)[C@@]1(O)C=CS1  0.83